Computed reactions, easiest found (electronic energies, gas phase; reactants and products apart; closed-shell steps only; from a machine-learned potential)

**NCSC(=O)F.OC1=CN=CC1**

| product | barrier (kcal/mol) | reaction energy (kcal/mol) |
|---|---|---|
| NCS[C@@](O)(F)[C@H]1N=CCC1=O | 26.4 ± 0.8 | -11.4 ± 0.8 |
| O=C(F)SCNC1(O)CC=NC1 | 59.4 ± 0.9 | -16.9 ± 0.8 |

**C=CC(C)N(C)OCS**

| product | barrier (kcal/mol) | reaction energy (kcal/mol) |
|---|---|---|
| C=C/C(C)=N\C.OCS | 58.7 ± 0.6 | -21.4 ± 0.6 |
| C=CC(C)N=C.OCS | 60.3 ± 0.6 | -16.1 ± 0.6 |

**C=C(CN)C(=C)C(C)S**

| product | barrier (kcal/mol) | reaction energy (kcal/mol) |
|---|---|---|
| CC(S)C1=C(CN)CC1 | 42.4 ± 0.6 | +5.5 ± 0.6 |
| C=C(CN)[C@@]1(C)S[C@@H]1C | 54.6 ± 2.1 | -5.7 ± 0.6 |
| C=C=C(C)C(C)S.C=N | 62.5 ± 0.6 | +33.0 ± 0.6 |
| C=CC(=C)C(=C)CN.S | 65.1 ± 2.1 | +20.1 ± 0.6 |
| C=C([C@@H](C)S)[C@@]1(C)CN1 | 78.3 ± 0.6 | +9.9 ± 0.6 |

**C=C/C(=C/Br)CC(C)CBr**

| product | barrier (kcal/mol) | reaction energy (kcal/mol) |
|---|---|---|
| C[C@@H](CBr)CC1=CC[C@@H]1Br | 39.1 ± 0.7 | +6.0 ± 0.7 |
| Br.C=C/C(=C/Br)CC(=C)C | 56.7 ± 0.7 | +20.6 ± 0.7 |
| C[C@@H]1C/C(=C\Br)[C@@H](C)[C@@H]1Br | 91.6 ± 0.7 | -15.7 ± 0.7 |
| CC1(CBr)CC/C(=C/Br)C1 | 99.5 ± 0.7 | -14.9 ± 0.7 |